Partners for C=C(C)CN: lowest calculated barriers found (gas phase, no zero-point energy; reactants and products apart; closed-shell steps only; machine-learned potential, ±0.5 kcal/mol)

| partner | products | barrier (kcal/mol) | reaction energy (kcal/mol) |
|---|---|---|---|
| hydrogen chloride | CC(C)(Cl)CN | 25.5 | -22.2 |
| formic acid | CC(C)(CN)OC=O | 27.6 | -17.5 |
| vinyl alcohol | CC(C)(CN)CC=O | 28.3 | -32.5 |
| hydrogen sulfide | CC(C)(S)CN | 40.1 | -22.4 |
| silane | C=C(C)CN[SiH3].[H][H] | 40.7 | -6.2 |
| phosphoric acid | CC(CN)COP(=O)(O)O | 45.7 | -12.8 |
| dimethylamine | CN(C)C(C)(C)CN | 46.2 | -18.8 |
| hydrazine | CC(C)(CN)NN | 52.9 | -21.0 |
| ammonia | CC(C)(N)CN | 55.7 | -17.6 |